Isomers, calculated energies in kcal/mol (electronic energies, gas phase; best shapes found; ±0.6 kcal/mol)

isomer,energy
[SiH3]OC1=CCNCC1,0.0
C=C(O[SiH3])C(C)C=N,6.9
C=C1CNCC1O[SiH3],8.0
C=NC/C=C(\C)O[SiH3],15.8
C=C(O[SiH3])C1CNC1,23.3